[R]C(O)C(=O)CO: computed barriers against R (gas phase, no zero-point energy; products apart; closed-shell steps only; lowest routes found; machine-learned potential, ±0.7 kcal/mol)

R = trimethylsilyl: C[Si](C)(C)C(O)C(=O)CO → CO.C[Si](C)(C)C=O.[C-]#[O+]

barrier, reaction energy (kcal/mol)
cyclobutyl: 75, +24
trimethylsilyl: 76, +32
ethynyl: 76, +24
4-(trifluoromethyl)phenyl: 77, +21
dimethylphosphino: 79, +27